Calculated barriers (electronic energies, gas phase; from a machine-learned potential, ±0.7 kcal/mol)

Reactions of CC/C=C(/N)C(=C=O)CS

| product | barrier (kcal/mol) | kind |
|---|---|---|
| CC/C=C(/N)C(C#[O+])C[S-] | 47.4 | [1,3] hydrogen shift |
| C=C/C(N)=C(/CS)C(C)=O | 53.9 | [1,5] shift of a group |
| C=S.CC/C=C(/N)C#CO | 59.8 |  |
| NC1=C(CS)C(=O)CCC1 | 72.2 |  |